Loss of formic acid, calculated (gas phase, electronic energies; products apart; closed-shell steps only; machine-learned potential)

reaction energy in kcal/mol
CNC(N)(OC)OC=O>>CNC(=N)OC.O=CO  2.5 ± 0.6
CC12[BH2-][NH+]1NOC(O)O2>>CC(=O)[BH2-][NH+]=N.O=CO  -38.5 ± 0.7
CO/C=C/COC=O>>C=C=COC.O=CO  29.7 ± 0.3
CCC(C)(CN)COCO>>CCC(C)(C)CN.O=CO  -9.2 ± 0.7
CC(=O)N[C@H]1CC[C@@H]1CC(=O)O>>C=CCC/C=N\C(C)=O.O=CO  38.0 ± 0.8